Computed reactions, easiest found (gas phase, no zero-point energy; products apart; from a machine-learned potential, ±0.6 kcal/mol)

product, barrier, reaction energy (kcal/mol)

Start: CN1COCC=C1Cl
C=C/C(Cl)=N/C.C=O	33	+16  (retro-[4+2] cycloaddition)
C=[N+]1COCC[C-]1Cl	80	+27  ([1,4] hydrogen shift)


Start: CC/C(C)=N/C(C)C=N
CCC1(C)N=C(C)CN1	47	-16
C#N.C[CH-]/[NH+]=C(\C)CC	54	+45  (loss of hydrogen cyanide)
C#N.C/C=N\C(C)CC	55	+13  (loss of hydrogen cyanide)
C=C(CC)/N=C/C.C=N	68	+27
C/C=C(/C)N1[C@H](C)[C@H]1N	70	+18
C.C=C(CC)/N=C\C=N	82	+22  (loss of methane)
C.CCC1=NC(C)C=N1	95	-5  (loss of methane)


Start: N=C[C@H](F)[C@@H](F)C(N)=O
N=C[C@H](F)[C@@H](F)C(=N)O	49	+13  ([1,3] hydrogen shift)
N=C=O.N=CC(F)CF	94	+17  (loss of isocyanic acid)


Start: C#CSSSC
CSSC=C=S	33	-10  ([1,3] shift of a group)